Computed reactions, easiest found (electronic energies, gas phase; relative to separate molecules; from a machine-learned potential)

product, barrier, reaction energy (kJ/mol)

Reactions of O=C=CCF.c1cc[nH]c1
FC/C=C1\O[C@@H]2C=C[C@H]1N2	81 ± 3	40 ± 3
O=C1[C@@H]2C=C[C@@H](N2)[C@@H]1CF	133 ± 3	-34 ± 3
O=C(CCF)C1C=CC=N1	148 ± 3	-57 ± 3
O=C(/C=C/F)C1CC=CN1	173 ± 3	-23 ± 3
O=C(CCF)C1C=CN=C1	190 ± 3	-45 ± 3
FCC#COC1CC=CN1	205 ± 3	146 ± 3
O=C[C@@H](CF)[C@@H]1C=CN=C1	291 ± 3	-17 ± 3
Reactions of CNC1(S)CC1.N=C1C=COC1
CN(C1CC(=N)CO1)C1(S)CC1	160 ± 4	-70 ± 4
CNC1(SC2CC(=N)CO2)CC1	217 ± 4	-72 ± 4
CN(C1C=C(N)CO1)C1(S)CC1	238 ± 4	-60 ± 4
Reactions of COC#CC1=CC1O
COC=C=C=CC=O	130 ± 1	-174 ± 1
C=C(C#COC)C=O	159 ± 2	-162 ± 1
Reactions of CC(F)C=C=N.CC1(C)OC1=S
C[C@@H](F)[C@@H](C#N)S[C@H]1OC1(C)C	98 ± 4	-157 ± 4
Reactions of Nc1ccccc1.O=C=COC(F)(F)F
N=C1C=CC=CC1C(=O)COC(F)(F)F	92 ± 4	-54 ± 4
O=C(COC(F)(F)F)Nc1ccccc1	100 ± 4	-226 ± 4
N[C@]12C=C[C@H](C=C1)O/C2=C/OC(F)(F)F	134 ± 4	48 ± 4
Reactions of C1=CCC=C1.CN(C)/C=C/C(N)=O
CN(C)[C@@H]1[C@@H](C(N)=O)[C@@H]2C=C[C@H]1C2	104 ± 4	-79 ± 4
CN(C)[C@@H]1C=C(N)O[C@@H]2CC=C[C@H]12	166 ± 4	12 ± 4